[1,3] hydrogen shift, calculated (gas phase, electronic energies; closed-shell steps only)

barrier, reaction energy in kcal/mol
C=C(C)[C@H](C=O)[C@H](N)N=O | C=C(C)/C(=C/[O-])C(N)[NH+]=O | 38.8 ± 0.7 | 12.7 ± 0.7
N#C/C=N/OC(=O)CC1CC1 | N#C/C=N/O/C(O)=C\C1CC1 | 74.8 ± 0.8 | 21.8 ± 0.8
C=NOC(=O)CS(C)=O | C=NOC(=O)C[S+]([CH2-])O | 51.7 ± 0.6 | 29.4 ± 0.6
NC/N=C/CCS | NCN/C=C/CS | 68.7 ± 0.5 | 2.7 ± 0.5
CC1(N)CNNC(=O)O1 | CC1(N)CNN=C(O)O1 | 48.3 ± 0.6 | 9.4 ± 0.6
CC(=O)C/C=N/OC(=O)CCC(C)=O | C=C(O)C/C=N/OC(=O)CCC(C)=O | 69.9 ± 1.0 | 10.9 ± 1.0
COC(F)CCC(C)=O | COC(F)C/C=C(/C)O | 72.6 ± 0.6 | 7.5 ± 0.6
CO/C=N/OC(=O)CC(C)C | CO/C=N/O/C(O)=C\C(C)C | 74.1 ± 0.8 | 24.0 ± 0.8
C=CC/C=N/OC(=O)CF | C=C/C=C/NOC(=O)CF | 64.0 ± 0.7 | 4.3 ± 0.7
CN=C=C=CC(S)NCCl | CN=C=C=CC([S-])[NH2+]CCl | 36.0 ± 0.7 | 21.9 ± 0.7
C=CCC(=O)O/N=C/O | C=C/C=C(/O)O/N=C/O | 69.2 ± 0.6 | 17.8 ± 0.6
CSC(=S)CC(C)PN | CS/C(S)=C/C(C)PN | 64.6 ± 0.6 | 10.2 ± 0.6
CCC(F)C=O | CC/C(F)=C\O | 74.6 ± 0.4 | 9.8 ± 0.4
C=C(C(C)C)N(C)/C(S)=N/O | C=C(C(C)C)[NH+](C)/C([S-])=N/O | 29.9 ± 0.8 | 10.6 ± 0.8
C=NOC(=O)Cc1ccc(C#N)cc1 | C=NO/C(O)=C/c1ccc(C#N)cc1 | 71.6 ± 1.0 | 15.1 ± 1.0
CC#CCC(F)C(C)=O | CC#CC/C(F)=C(/C)O | 73.0 ± 0.6 | 11.4 ± 0.6
CC(=O)CC(C)F | C/C(O)=C\C(C)F | 66.4 ± 0.5 | 11.2 ± 0.5
C=CCC(F)C=O | C=CC/C(F)=C\O | 74.2 ± 0.5 | 8.8 ± 0.5
C=CC/C=N/OC(=O)CF | C=CC/C=N/O/C(O)=C\F | 73.8 ± 0.7 | 24.3 ± 0.7
CBC#CCC(C)=O | C=C(O)CC#CBC | 70.0 ± 0.6 | 10.7 ± 0.6
C/C=N/OC(C)=O | C=C(O)O/N=C/C | 73.1 ± 0.5 | 22.2 ± 0.5
C=NOC(=O)Cc1ccc(Cl)cc1 | C=NO/C(O)=C\c1ccc(Cl)cc1 | 69.4 ± 0.9 | 17.7 ± 0.9
CC(=O)CC(F)CCO | C=C(O)CC(F)CCO | 69.7 ± 0.7 | 11.4 ± 0.6
C=NOC(=O)CC(C)=O | C=NO/C(O)=C\C(C)=O | 66.0 ± 0.6 | 15.1 ± 0.6
CN1C(=O)NCC1F | CN1C(O)=NCC1F | 56.9 ± 0.6 | 16.7 ± 0.6